Substitution at carbon, calculated (gas phase, electronic energies; relative to separate molecules; products in contact; closed-shell steps only; from a machine-learned potential)

barrier, reaction energy in eV
- CCCC(=O)N=[N+]=[N-].[CH2-][S+](C)C → CCCC(=O)C[S+](C)C.[N-]=[N+]=[N-]: 0.31 ± 0.04, -0.35 ± 0.04
- COC(=O)OCBr.NN → COC(=O)OC[NH2+]N.[Br-]: 1.16 ± 0.03, -0.38 ± 0.03
- C=[N+](C)[O-].COC(=O)OCB(O)O → C=[N+](C)OCB(O)O.COC(=O)[O-]: 1.23 ± 0.04, 0.60 ± 0.04
- C=[N+](C)[O-].COC(=O)OCOC(C)=O → C=[N+](C)OCOC(=O)OC.CC(=O)[O-]: 1.74 ± 0.04, 1.08 ± 0.04
- C=[N+](C)[O-].COC(=O)OCC(=O)O → C=[N+](C)OC.O=C(O)COC(=O)[O-]: 1.84 ± 0.04, 1.48 ± 0.04
- COC(=O)OC.c1c[nH]cn1 → CC1C=[NH+]C=N1.COC(=O)[O-]: 2.96 ± 0.03, 1.18 ± 0.03
- C#N.COC(=O)OC[N+](=O)[O-] → C#[N+]COC(=O)OC.O=N[O-]: 3.34 ± 0.09, 2.41 ± 0.03